Computed reactions, easiest found (electronic energies, gas phase; from a machine-learned potential)

{
 "reactant": "C=C1CCN2OC12",
 "reactions_kj_mol": [
  {
   "product": "C=C1CCNC1=O",
   "barrier": 170,
   "reaction_energy": -275,
   "error": 9
  },
  {
   "product": "C=C1CC=NC1O",
   "barrier": 204,
   "reaction_energy": -173,
   "error": 9
  },
  {
   "product": "C=C(C=O)CC=N",
   "barrier": 225,
   "reaction_energy": -159,
   "error": 2
  },
  {
   "product": "CC1=CON=CC1",
   "barrier": 322,
   "reaction_energy": -59,
   "error": 2
  }
 ]
}